Easiest reactions found, calculated (gas phase, no zero-point energy; products apart; closed-shell steps only; ±0.5 kcal/mol)

C=CC(C)CNN
- C/C=C/C.C=NN: ΔE +10.7 kcal/mol   activation energy 45.3 kcal/mol
- CC1CCNNC1: ΔE -17.7 kcal/mol   activation energy 63.1 kcal/mol
- C=CC(C)C=N.N: ΔE -13.3 kcal/mol   activation energy 69.3 kcal/mol  (loss of ammonia)


C=C(F)C(C)=C=CC
- C/C=C1\CC(F)=C1C: ΔE -5.2 kcal/mol   activation energy 36.7 kcal/mol  (ring closure (ring of 4))
- CC#C/C(C)=C(\C)F: ΔE -4.9 kcal/mol   activation energy 49.2 kcal/mol  ([1,5] hydrogen shift)
- C=CC1=C(C)C1(C)F: ΔE +9.6 kcal/mol   activation energy 58.0 kcal/mol
- CC1=CC(C)=C(F)C1: ΔE -29.5 kcal/mol   activation energy 67.3 kcal/mol
- C=C/C=C(/C)C(=C)F: ΔE -12.1 kcal/mol   activation energy 71.3 kcal/mol  ([1,3] hydrogen shift)
- C#CC(C)=C=CC.F: ΔE +28.5 kcal/mol   activation energy 78.1 kcal/mol  (loss of hydrogen fluoride)
- C#CF.CC#CCC: ΔE +59.0 kcal/mol   activation energy 89.2 kcal/mol


CCC(C=O)CC(=O)O
- CC[C@H]1CC(=O)O[C@@H]1O: ΔE -4.6 kcal/mol   activation energy 45.8 kcal/mol
- CC[C@H]1CC(=O)O[C@H]1O: ΔE -4.6 kcal/mol   activation energy 46.5 kcal/mol
- CCC1=COC(O)(O)C1: ΔE +14.7 kcal/mol   activation energy 50.0 kcal/mol
- CC[C@H]1C=C(O)O[C@H]1O: ΔE +21.1 kcal/mol   activation energy 51.6 kcal/mol
- CCC(C=O)C=C(O)O: ΔE +22.4 kcal/mol   activation energy 74.8 kcal/mol  ([1,3] hydrogen shift)
- CCC(C)C=O.O=C=O: ΔE -4.7 kcal/mol   activation energy 77.0 kcal/mol  (loss of carbon dioxide)
- CCC(C=O)C=C=O.O: ΔE +38.3 kcal/mol   activation energy 79.9 kcal/mol  (loss of water)
- CCCCC(=O)OC=O: ΔE +3.7 kcal/mol   activation energy 84.5 kcal/mol
- O=CC1CCC(O)(O)C1: ΔE +9.9 kcal/mol   activation energy 86.8 kcal/mol
- C=C(O)O.CCC=C=O: ΔE +49.5 kcal/mol   activation energy 90.9 kcal/mol


C#COCC1=C(P)C1
- C=C1CC1(P)C=C=O: ΔE -52.1 kcal/mol   activation energy 18.1 kcal/mol  ([3,3] sigmatropic shift)
- C#CO.C=C1CC1=P: ΔE +7.8 kcal/mol   activation energy 48.8 kcal/mol